CC(=O)CC=C=O with 7 partners: lowest calculated barriers found (electronic energies, gas phase; relative to separate molecules; closed-shell steps only; from a machine-learned potential, ±0.6 kcal/mol)

| partner | products | barrier (kcal/mol) | reaction energy (kcal/mol) |
|---|---|---|---|
| vinyl alcohol | CC(=O)C/C=C(/O)CC=O | 16 | -26 |
| formonitrile oxide | CC1(CC=C=O)OC=NO1 | 16 | -35 |
| phosphaethene | CPC(=O)/C=C\C(C)=O | 18 | -29 |
| isoprene | CC(=O)C/C=C1\CC(C)=CCO1 | 29 | -25 |
| hydrogen sulfide | CC(=O)CCC(=O)S | 34 | -32 |
| imidazole | CC(=O)/C=C/C(=O)C1NC=CN1 | 40 | 6 |
| trimethylphosphine | CC(=O)CCC(=O)CP(C)C | 66 | -30 |